Lowest calculated barriers found (gas phase, electronic energies; relative to the pair in contact; products in contact)

product, barrier, reaction energy (eV)

Reactions of C=C/C=C/C=C.C[O-]
CO.[CH-]=C/C=C/C=C	0.39 ± 0.01	+0.37 ± 0.01
C=C/[C-]=C/C=C.CO	0.51 ± 0.01	+0.46 ± 0.02
C=[C-]/C=C/C=C.CO	0.60 ± 0.01	+0.46 ± 0.01
C=COC.[CH-]=CC=C	2.09 ± 0.01	+1.47 ± 0.01

Reactions of C=CC.O=P([O-])(O)O
CC(C)OP(=O)([O-])O	1.38 ± 0.02	-0.49 ± 0.02
CCCOP(=O)([O-])O	1.66 ± 0.02	-0.34 ± 0.02

Reactions of C/C=C/C(F)F.C=[O+]C
C/C=C/[CH+]F.COCF	0.41 ± 0.03	+0.13 ± 0.03
C/C=C/[CH+]F.C=O.CF	2.28 ± 0.03	+0.39 ± 0.03

Reactions of C=C/C=C\C#CC.[CH2-]C#N
C=C/C=C\[C-]=C(\C)CC#N	0.36 ± 0.03	-0.87 ± 0.03
C=CC(C=C=[C-]C)CC#N	0.43 ± 0.03	-0.23 ± 0.03

Reactions of C=C/C=C\C=C.[OH3+]
C=CC/C=C\[CH2+].O	0.15 ± 0.01	-0.26 ± 0.01

Reactions of C=C/C=C/CCO.[Cl-]
C=C/C=C/CCCl.[OH-]	2.07 ± 0.02	+1.75 ± 0.03